Calculated reaction path (gas phase, electronic energies; from a machine-learned potential, ±0.6 kcal/mol)

C=C(F)OC(=N)CC → CC(=O)F.CCC#N

Reactant (Å):
C 1.722 -1.938 1.189
C 0.447 -1.725 0.911
F -0.441 -2.718 0.839
O -0.127 -0.522 0.714
C -0.452 -0.185 -0.605
N -0.136 -0.833 -1.635
C -1.214 1.096 -0.619
C -0.393 2.268 -0.085
H 2.398 -1.102 1.220
H 2.069 -2.935 1.398
H 0.397 -1.676 -1.432
H -2.109 0.964 -0.011
H -1.520 1.273 -1.647
H -0.115 2.109 0.955
H -0.972 3.186 -0.147
H 0.516 2.399 -0.668

Transition state (Å), 21.9 kcal/mol above it:
C 1.484 -2.090 0.676
C 0.284 -1.624 1.160
F -0.624 -2.562 1.519
O -0.143 -0.452 1.095
C -0.245 -0.050 -0.806
N 0.431 -0.797 -1.438
C -1.148 1.106 -0.739
C -0.487 2.301 -0.058
H 2.303 -1.388 0.633
H 1.706 -3.143 0.737
H 0.960 -1.575 -0.766
H -2.036 0.797 -0.192
H -1.433 1.342 -1.764
H -0.204 2.046 0.957
H -1.186 3.133 -0.033
H 0.401 2.615 -0.604

Product (Å), at -27.3 kcal/mol:
C 1.475 -2.050 0.999
C 0.126 -1.518 1.326
F -0.810 -2.488 1.242
O -0.198 -0.418 1.626
C -0.355 0.065 -1.476
N 0.333 -0.803 -1.809
C -1.205 1.173 -1.039
C -0.395 2.278 -0.366
H 2.212 -1.263 1.104
H 1.705 -2.884 1.658
H 1.459 -2.410 -0.027
H -1.946 0.769 -0.352
H -1.732 1.551 -1.914
H 0.115 1.891 0.511
H -1.060 3.081 -0.058
H 0.345 2.687 -1.052

Changing bonds at start, saddle and product (Å; atoms numbered as listed): O4-C5 1.40, 1.95, 3.14; N6-H11 1.02, 1.16, 2.65; C1-H11 2.95, 1.62, 1.09


CC(C)(O)C(=O)C(F)Cl → CC1(C)O[C@]1(O)[C@@H](F)Cl

Reactant (Å):
C -0.380 -0.648 -1.483
C 0.552 -0.245 -0.337
C 0.593 -1.311 0.749
O 1.860 -0.091 -0.843
C 0.109 1.110 0.208
O 0.736 2.116 -0.033
C -1.145 1.266 1.069
F -2.076 0.306 0.822
Cl -0.662 1.181 2.768
H 0.031 -1.549 -1.933
H -0.400 0.133 -2.243
H -1.391 -0.848 -1.140
H 1.240 -0.999 1.566
H 1.008 -2.215 0.307
H -0.398 -1.530 1.138
H 2.025 0.857 -0.921
H -1.583 2.243 0.898

Transition state (Å), 57.7 kcal/mol above it:
C -0.115 -0.597 -1.757
C 0.376 -0.360 -0.339
C 0.090 -1.541 0.566
O 1.724 0.049 -0.273
C 0.031 0.979 0.218
O 0.489 2.000 -0.418
C -0.727 1.315 1.474
F -1.755 0.448 1.654
Cl 0.357 1.266 2.861
H 0.442 -1.440 -2.163
H 0.072 0.273 -2.385
H -1.179 -0.832 -1.781
H 0.423 -1.343 1.583
H 0.661 -2.385 0.183
H -0.966 -1.802 0.575
H 1.315 1.418 -0.799
H -1.120 2.326 1.393

Product (Å), at 17.3 kcal/mol:
C 0.074 -0.726 -1.762
C 0.193 -0.441 -0.293
C -0.176 -1.592 0.599
O 1.423 0.256 0.099
C 0.213 0.946 0.192
O 0.072 2.046 -0.634
C -0.331 1.360 1.556
F -1.538 0.756 1.769
Cl 0.754 0.964 2.883
H 0.766 -1.524 -2.030
H 0.295 0.137 -2.384
H -0.938 -1.060 -1.991
H -0.005 -1.361 1.645
H 0.430 -2.458 0.331
H -1.226 -1.848 0.463
H 0.595 1.889 -1.424
H -0.485 2.433 1.572

Changing bonds at start, saddle and product (Å; atoms numbered as listed): O4-H16 0.97, 1.52, 2.38; O4-C5 2.37, 1.99, 1.40; O6-H16 2.01, 1.08, 0.96


CC(=O)C(C)C(C)(C)NO → C[C@@H]1C(C)(C)NO[C@@]1(C)O

Reactant (Å):
C -1.422 0.148 2.089
C -0.005 -0.240 1.746
O 0.620 -0.974 2.485
C 0.667 0.376 0.524
C 0.413 1.884 0.499
C 0.335 -0.333 -0.815
C 1.295 0.172 -1.889
C -1.103 -0.155 -1.297
N 0.684 -1.756 -0.657
O -0.329 -2.417 0.120
H -2.023 0.375 1.212
H -1.389 1.045 2.711
H -1.877 -0.651 2.665
H 1.730 0.194 0.686
H 0.980 2.361 -0.298
H -0.640 2.121 0.355
H 0.729 2.333 1.439
H 2.329 0.091 -1.555
H 1.179 -0.418 -2.799
H 1.084 1.208 -2.145
H -1.374 0.899 -1.364
H -1.808 -0.666 -0.647
H -1.200 -0.584 -2.295
H 0.582 -2.191 -1.570
H 0.156 -2.674 0.909

Transition state (Å), 36.4 kcal/mol above it:
C -1.454 -0.152 1.984
C -0.074 -0.512 1.508
O 0.693 -1.137 2.376
C 0.612 0.378 0.466
C 0.230 1.846 0.574
C 0.380 -0.256 -0.914
C 1.450 0.154 -1.913
C -1.009 0.007 -1.491
N 0.582 -1.692 -0.621
O -0.232 -1.940 0.554
H -2.107 0.203 1.191
H -1.346 0.638 2.728
H -1.892 -1.019 2.472
H 1.677 0.269 0.682
H 0.773 2.437 -0.163
H -0.834 2.009 0.420
H 0.489 2.231 1.560
H 2.441 -0.040 -1.509
H 1.337 -0.405 -2.843
H 1.359 1.213 -2.151
H -1.182 1.071 -1.647
H -1.792 -0.384 -0.843
H -1.096 -0.486 -2.461
H 0.104 -2.235 -1.336
H 0.500 -2.052 1.482

Product (Å), at -6.8 kcal/mol:
C -1.378 -0.267 2.151
C -0.179 -0.692 1.345
O 0.758 -1.206 2.261
C 0.480 0.376 0.420
C -0.030 1.798 0.565
C 0.353 -0.241 -0.984
C 1.551 0.057 -1.867
C -0.945 0.131 -1.692
N 0.384 -1.666 -0.600
O -0.614 -1.710 0.457
H -2.146 0.156 1.509
H -1.083 0.467 2.895
H -1.778 -1.141 2.660
H 1.540 0.371 0.676
H 0.487 2.456 -0.136
H -1.098 1.879 0.375
H 0.164 2.172 1.569
H 2.473 -0.267 -1.386
H 1.462 -0.452 -2.827
H 1.614 1.128 -2.065
H -0.977 1.194 -1.928
H -1.810 -0.116 -1.078
H -1.021 -0.418 -2.632
H -0.047 -2.236 -1.323
H 1.449 -1.626 1.740

Bond lengths, start to saddle to product (Å; atoms in order): O10-H25 0.96, 1.19, 2.43; C2-O10 2.74, 1.73, 1.42; O3-H25 2.36, 1.29, 0.96